Reactions found by calculation (electronic energies, gas phase; reactants and products apart; closed-shell steps only)

reactant: C(=[CH2:3])[OH:4].C[Si](C)(Cl)CC[O:1][CH3:2]
product: C([CH2:3][CH3:2])=[O:4].C[Si](C)(Cl)CC[OH:1]
bonds: broken O1–C2, O4–H5; formed O1–H5, C2–C3
barrier: 72.7 ± 0.8 kcal/mol
reaction energy: -18.8 ± 0.8 kcal/mol

reactant: C[Si](C)(Cl)CC[O:1][CH3:2].O[CH:4]=[CH2:3]
product: C[Si](C)(Cl)CC[O:1][CH2:3][CH:4](O)[CH3:2]
bonds: broken O1–C2; formed O1–C3, C2–C4
barrier: 88.6 ± 0.8 kcal/mol
reaction energy: -24.5 ± 0.8 kcal/mol

reactant: COC[CH2:1][Si](C)(C)Cl.O[CH:3]=[CH2:2]
product: COC[CH:1]([Si](C)(C)Cl)[CH2:2][CH2:3]O
bonds: broken C1–H4; formed C1–C2, H4–C3
barrier: 89.4 ± 0.8 kcal/mol
reaction energy: -19.9 ± 0.8 kcal/mol

reactant: CO[CH2:1]C[Si](C)(C)Cl.O[CH:3]=[CH2:2]
product: CO[CH:1](C[Si](C)(C)Cl)[CH2:2][CH2:3]O
bonds: broken C1–H4; formed C1–C2, H4–C3
barrier: 98.9 ± 0.8 kcal/mol
reaction energy: -22.3 ± 0.8 kcal/mol

---

reactant: C[C@]1(F)[C@@H:1](C)[C@:2]1(F)C=[C:3]=N
product: C[C@]1(F)[C@@H:1](C)[C:3](=N)C=[C:2]1F
bonds: broken C1–C2; formed C1–C3
barrier: 46.4 ± 0.7 kcal/mol
reaction energy: -41.4 ± 0.7 kcal/mol

reactant: C[C@]1(F)[C@@H:1](C)[C@:2]1(F)C=C=[NH:3]
product: CC(F)([CH2:1]C)/[C:2](F)=C\C#[N:3]
bonds: broken C1–C2, N3–H4; formed C1–H4
barrier: 50.8 ± 2.1 kcal/mol
reaction energy: -36.7 ± 0.7 kcal/mol

reactant: C[C@@H]1[C@@:1](F)([CH3:2])[C@@:3]1(F)C=[C:4]=N
product: CC([C:1](F)=[CH2:2])/[C:3](F)=C/[CH:4]=N
bonds: broken C1–C3, C2–H5; formed C4–H5
barrier: 50.8 ± 0.7 kcal/mol
reaction energy: -18.8 ± 0.7 kcal/mol

reactant: C[C@@H]1[C@](C)(F)[C@:1]1(C=C=[NH:3])[F:2]
product: C[C@@H]1[C@](C)(F)/[C:1]1=C\C#[N:3].[FH:2]
bonds: broken C1–F2, N3–H4; formed F2–H4
barrier: 54.4 ± 0.7 kcal/mol
reaction energy: -4.9 ± 0.7 kcal/mol

reactant: C[C@@H]1[C@](C)(F)[C@@]1(F)[CH:1]=C=[NH:2]
product: C[C@@H]1[C@](C)(F)[C@@]1(F)[CH2:1]C#[N:2]
bonds: broken N2–H3; formed C1–H3
barrier: 64.6 ± 0.7 kcal/mol
reaction energy: -23.8 ± 0.7 kcal/mol

reactant: C[C@H]1[C@](F)(C=C=N)[C@@:1]1([CH3:2])[F:3]
product: C[C@H]1[C@](F)(C=C=N)[C:1]1=[CH2:2].[FH:3]
bonds: broken C1–F3, C2–H4; formed F3–H4
barrier: 71.1 ± 0.7 kcal/mol
reaction energy: 23.9 ± 0.7 kcal/mol